[1,5] shift of a group, calculated reaction energy and barrier (gas phase, no zero-point energy; closed-shell steps only; from a machine-learned potential)

(reaction energy, barrier; kJ/mol)
C/N=C(\C)C(=O)C1=CON1O | C/N=C(\C)C1=C(C=O)N(O)O1 | +6 ± 3 | 78 ± 9
CCC/C(C=S)=N/C(F)S | CCCC(=C/SF)/N=C/S | +18 ± 3 | 148 ± 3
CC1=CC(O)C(Br)=N1 | CC1=NC(O)(Br)C=C1 | -39 ± 2 | 177 ± 2
CNC#C/C(C)=N\C(O)O | CNC(O)=C=C(C)/N=C\O | -33 ± 3 | 207 ± 3
COc1cc(CF)n(C)c1 | COC1=CC(CF)=NC1C | 0 ± 3 | 254 ± 3
CC1=CC(O)C(Br)=N1 | CC1=NC(Br)=CC1O | +4 ± 2 | 259 ± 2